Computed reactions, easiest found (gas phase, electronic energies; products apart, ions in contact; from a machine-learned potential, ±2 kJ/mol)

reaction, reaction energy, barrier (kJ/mol)
CC1=CC(SP)OC1 -> CC1C=COC1.P=S | +81 | 116
CC1=CC(SP)OC1 -> Cc1ccoc1.PS | +23 | 154
CC1=CC(SP)OC1 -> C=C(C)C(C=O)SP | +15 | 246
N#CCC1([O-])C=CC(=O)C(C2CC2)=C1 -> O=C1C=CC2(C=C1C1CC1)CO2.[C-]#N | +124 | 176